Easiest calculated reactions found for COC(=O)CC(=O)F, by partner (gas phase, electronic energies; relative to separate molecules; from a machine-learned potential, ±3 kJ/mol)

barrier and reaction energy in kJ/mol
cyclopentadiene → COC(=O)C[C@@]1(F)O[C@H]2C=C[C@@H]1C2   114   -18
hydrogen fluoride → COC(O)(F)CC(=O)F   146   +13
methyl vinyl ether → CO/C(=C/C(=O)F)OC(C)OC   134   +5
methyl azide → COC1(CC(=O)F)ON=NN1C   124   +59
phosphaethene → CO/C(=C/C(=O)F)OPC   106   -65
hydroxylamine → COC(O)(CC(=O)F)NO   137   -12